Computed reactions and barriers (gas phase, no zero-point energy; products apart; closed-shell steps only; from a machine-learned potential)

reactant: CC/[CH:1]=C(\C)[C:2](=O)[S:3][CH3:4]
product: CC[CH2:1]C(C)=[C:2]=O.[S:3]=[CH2:4]
bonds: broken C2–S3, C4–H5; formed C1–H5
barrier: 248 ± 3 kJ/mol
reaction energy: 180 ± 3 kJ/mol

reactant: CSC(/C(C)=[CH:2]/C[CH3:1])=[O:3]
product: CS/C(=C(\C)[CH:2]1C[CH2:1]1)[OH:3]
bonds: broken C1–H4; formed C1–C2, O3–H4
barrier: 272 ± 3 kJ/mol
reaction energy: 117 ± 3 kJ/mol

reactant: CSC(=O)/[C:3](C)=[CH:2]/C[CH3:1]
product: CSC(=O)[CH:3](C)[CH:2]1C[CH2:1]1
bonds: broken C1–H4; formed C1–C2, C3–H4
barrier: 367 ± 9 kJ/mol
reaction energy: 37 ± 3 kJ/mol